Computed activation energies (gas phase, electronic energies; relative to separate molecules; closed-shell steps only; from a machine-learned potential)

Reactant: SN1CC[C@H]2N[C@H]21
Product: SNCCC1C=N1
Barrier: 238 ± 2 kJ/mol

Reactant: SN1CC[C@H]2N[C@H]21
Product: SN1[CH-][NH+]=CCC1
Barrier: 245 ± 9 kJ/mol

Reactant: SN1CC[C@H]2N[C@H]21
Product: NC1C=CCN1S
Barrier: 265 ± 2 kJ/mol

Reactant: SN1CC[C@H]2N[C@H]21
Product: SN1C=NCCC1
Barrier: 272 ± 2 kJ/mol

Reactant: SN1CC[C@H]2N[C@H]21
Product: SN1CC[C-]2[NH2+]C21
Barrier: 277 ± 2 kJ/mol

Reactant: N=C=C/C(=C\P)CCS
Product: N=C1C=C(CCS)C=[PH2]1
Barrier: 88 ± 3 kJ/mol

Reactant: N=C=C/C(=C\P)CCS
Product: C=C(C=C=N)CP.C=S
Barrier: 170 ± 3 kJ/mol

Reactant: N=C=C/C(=C\P)CCS
Product: N=C1C=C(CCS)CP1
Barrier: 184 ± 3 kJ/mol

Reactant: N=C=C/C(=C\P)CCS
Product: [NH+]#CC/C(=C\[PH-])CCS
Barrier: 196 ± 3 kJ/mol

Reactant: N=C=C/C(=C\P)CCS
Product: N=C1CC(CCS)=CP1
Barrier: 202 ± 3 kJ/mol

Reactant: N=C=C/C(=C\P)CCS
Product: N=C/C=C1/CCSC1P
Barrier: 209 ± 9 kJ/mol

Reactant: N=C=C/C(=C\P)CCS
Product: P/C=C(/CCS)C1C=N1
Barrier: 279 ± 3 kJ/mol

Reactant: C1CSONO1.O=C=C1C2=NN12
Product: O=C=C1N=N[C@H]1[C@H]1CONOS1
Barrier: 47 ± 4 kJ/mol